Computed reactions and their energies (electronic energies, gas phase; products apart, ions in contact; ±2 kJ/mol)

Reactant: O=C1NCC=C=C1Cl
Product: C#C/C(Cl)=C(/[O-])[NH+]=C
Reaction energy: 79 kJ/mol

Reactant: O=C1NCC=C=C1Cl
Product: OC1=NCC=C=C1Cl
Reaction energy: 36 kJ/mol

Reactant: O=C1NCC=C=C1Cl
Product: O=C=NCC=C=CCl
Reaction energy: -67 kJ/mol

---

Reactant: CO/C(=C/OC#N)CN(C)C
Product: C#N.CO/C(C=O)=C/N(C)C
Reaction energy: -6 kJ/mol

Reactant: CO/C(=C/OC#N)CN(C)C
Product: COC1=C[N+](C)(C)C1.N#C[O-]
Reaction energy: 35 kJ/mol